Computed reactions and their energies (gas phase, electronic energies; products apart; closed-shell steps only; ±0.6 kcal/mol)

reaction, reaction energy (kcal/mol)
CC[C@@H](F)[C@@H](N)/C=N\C -> C/C=C/C(N)/C=N\C.F | +14.9
CC[C@@H](F)[C@@H](N)/C=N\C -> C=N/C=C/N.CCCF | +18.1
CC[C@@H](F)[C@@H](N)/C=N\C -> CC[C@@H](F)[C@H]1N[C@@H]1NC | +11.4
CC[C@@H](F)[C@@H](N)/C=N\C -> C[NH+]1[CH-]C(N)C(F)CC1 | +40.1
CC[C@@H](F)[C@@H](N)/C=N\C -> CC[C-](F)C([NH3+])/C=N\C | +73.1
CC[C@@H](F)[C@@H](N)/C=N\C -> C=NC.CCC(F)C=N | +20.3
CC[C@@H](F)[C@@H](N)/C=N\C -> CC[C@@H](F)[C@@H](N)[C]NC | +24.9
CO/C=C/[C@@]1(O)C[C@H]1N -> CO/C=C/C(=O)C(C)N | -26.5
CO/C=C/[C@@]1(O)C[C@H]1N -> CO[C@@H]1C[C@]1(O)CC=N | -1.2
CC(C)(C)C1OCCO1 -> CC(C)(C)[C]OCCO | +53.6
CC(C)(C)C1OCCO1 -> CC(C)(C)C=O.CC=O | +8.3
CC(C)(C)C1OCCO1 -> CC(C)(C)COCC=O | +7.6
CC(C)(C)C1OCCO1 -> C1=[O+][CH-]CO1.CC(C)C | +82.0